Lowest calculated barriers found (electronic energies, gas phase; products apart; ±0.5 kcal/mol)

From C=C=C[C@@H]1C[C@@H]1N

| product | reaction energy (kcal/mol) | barrier (kcal/mol) |
|---|---|---|
| C=C1[CH-][C@@H]2C[C@@H]2[NH2+]1 | 29.7 | 36.2 |
| C=C/C=C/CC=N | -25.4 | 43.3 |
| C#CC.NC1C=C1 | 48.9 | 73.6 |
| C#C/C=C/C(C)N | -8.3 | 74.0 |
| C#C/C=C/CCN | -6.6 | 74.7 |
| C=C=CC(C)C=N | -11.4 | 87.0 |